[4+2] cycloaddition: 6 computed examples (gas phase, no zero-point energy; relative to separate molecules; closed-shell steps only; machine-learned potential)

(barrier; eV)
C1=NC2=C(CS2)O1.O=C=C=C(S)Cl | O=C1/C(=C(/S)Cl)[C@H]2N=C3SC[C@@]13O2 | 0.80 ± 0.04
C#CC(N)SN.N=C/C(O)=C/F | NS[C@H](N)C1=CNC=C(O)[C@@H]1F | 1.51 ± 0.04
C=C(CC)N=S.FC=C=NCCl | CCC1=NSN(CCl)/C(=C/F)C1 | 0.34 ± 0.09
N#CC1=NOO1.NC(=S)C1=CC1 | NC(=S)[C@]12C[C@H]1N1OOC1=C=N2 | 1.78 ± 0.04
C#CC1=CCC1.C=C1OC1F | F[C@H]1O[C@@]12C=C=C1CC[C@H]1C2 | 1.35 ± 0.03
C#CC1=CCC1.C=C1OC1F | F[C@H]1O[C@@]12CC=C=C1CC[C@@H]12 | 1.32 ± 0.04